Computed activation energies (electronic energies, gas phase; relative to separate molecules; closed-shell steps only)

From COC(Br)=C=CS

| product | barrier (kcal/mol) | kind |
|---|---|---|
| Br.COC#CC=S | 29.4 ± 0.6 | loss of hydrogen bromide |
| CO/C(Br)=C/C=S | 37.9 ± 0.5 | [1,3] hydrogen shift |
| CO.S=CC#CBr | 48.6 ± 0.5 | loss of methanol |
| C=O.SCC#CBr | 58.1 ± 0.5 | loss of formaldehyde |
| C#CC(S)(Br)OC | 60.8 ± 0.5 | [1,3] shift of a group |

From O=C/C(F)=C1/CCS1

| product | barrier (kcal/mol) | kind |
|---|---|---|
| [O-]/C=C(\F)C1=CC[SH+]1 | 81.9 ± 0.6 | hydrogen shift |
| F.O=C=C=C1CCS1 | 89.6 ± 0.6 | loss of hydrogen fluoride |
| O=CC1=C(F)CCS1 | 101.2 ± 0.6 |  |

From OC1(Cl)CNCCO1

| product | barrier (kcal/mol) | kind |
|---|---|---|
| Cl.O=C1CNCCO1 | 20.3 ± 0.6 | loss of hydrogen chloride |
| Cl.OC1=CNCCO1 | 31.6 ± 0.6 | loss of hydrogen chloride |
| O=C(Cl)CNCCO | 50.3 ± 0.6 |  |
| O=C(O)CNCCCl | 57.4 ± 0.6 |  |
| C=CNCC(O)(O)Cl | 81.1 ± 0.6 |  |
| OCCN/C=C(\O)Cl | 87.7 ± 0.6 |  |
| CNCCOC(=O)Cl | 90.3 ± 0.6 |  |

From CB1[C@@H]2O[C@]12C.NNSCCl

| product | barrier (kcal/mol) | kind |
|---|---|---|
| CB(Cl)[C@@]1(C)O[C@H]1CSNN | 19.5 ± 0.8 |  |

From CN/C(N)=C\P(C)C

| product | barrier (kcal/mol) | kind |
|---|---|---|
| C[NH2+]/C([NH-])=C\P(C)C | 48.2 ± 0.6 | [1,3] hydrogen shift |
| C[N-]/C([NH3+])=C\P(C)C | 52.0 ± 0.6 | [1,3] hydrogen shift |
| CNC(=N)CP(C)C | 52.7 ± 0.6 | [1,3] hydrogen shift |
| C.C/N=C(N)/C=P/C | 58.1 ± 0.6 | loss of methane |

From S=C1CCS1

| product | barrier (kcal/mol) | kind |
|---|---|---|
| C=C.S=C=S | 54.8 ± 0.4 | retro-[2+2] cycloaddition |
| [C]1CCSS1 | 61.3 ± 2.1 | [1,2] shift of a group |
| SC1=CCS1 | 65.4 ± 0.3 |  |
| S=C=CCS | 70.1 ± 0.4 |  |

From C1C[C@@H]2SCN[C@@H]2P1

| product | barrier (kcal/mol) | kind |
|---|---|---|
| C=N[C@@H]1PCC[C@@H]1S | 48.9 ± 0.6 |  |
| PCCC1C=NCS1 | 71.5 ± 2.1 |  |
| SCNC1C=CCP1 | 78.2 ± 2.1 |  |
| [CH-]1[NH2+][C@@H]2PCC[C@@H]2S1 | 78.9 ± 0.6 | [1,2] hydrogen shift |
| C1=P\CCCSCN/1 | 84.2 ± 0.6 |  |
| C1=N\CSCCCP/1 | 91.2 ± 0.6 |  |
| C1N[C@H]2C[C@H](CP2)S1 | 94.3 ± 0.6 |  |

From COc1ccc(C2C[O+]2[B-](F)(F)F)cc1

| product | barrier (kcal/mol) | kind |
|---|---|---|
| COc1ccc(C(CF)OB(F)F)cc1 | 39.6 ± 1.1 |  |
| C[O+]=C1C=CC(=C(C)O[B-](F)(F)F)C=C1 | 53.1 ± 1.1 |  |